Computed barriers and reaction energies (electronic energies, gas phase; reactants and products apart; from a machine-learned potential, ±0.6 kcal/mol)

CS(=O)(=O)[O:2][CH2:1]C.[BrH:3] → CS(=O)(=O)[OH:2].C[CH2:1][Br:3] (exchange): broken C1–O2, Br3–H4; formed C1–Br3, O2–H4; Ea = 49.2 kcal/mol; ΔE = -4.8 kcal/mol

CCO[S:1](=O)([CH3:2])=[O:3].[BrH:4] → CCO[S:1](=O)[OH:3].[CH3:2][Br:4] (exchange): broken S1–C2, Br4–H5; formed C2–Br4, O3–H5; Ea = 65.7 kcal/mol; ΔE = +8.9 kcal/mol

CCOS(C)(=[O:1])=[O:2].[BrH:3] → CCOS(C)([OH:1])[O:2][Br:3] (addition): broken Br3–H4; formed O1–H4, O2–Br3; Ea = 66.3 kcal/mol; ΔE = +63.4 kcal/mol

CCO[S:1](C)(=O)=[O:2].[BrH:3] → CCO[S:1](C)=O.[OH:2][Br:3] (exchange): broken S1–O2, Br3–H4; formed O2–Br3, O2–H4; Ea = 76.2 kcal/mol; ΔE = +48.0 kcal/mol

CP(C)CC[O:1][S:2](C)(=O)=O.[BrH:3] → CP(C)CC[OH:1].C[S:2](=O)(=O)[Br:3] (exchange): broken O1–S2, Br3–H4; formed O1–H4, S2–Br3; Ea = 47.9 kcal/mol; ΔE = +7.4 kcal/mol

CP(C)CCO[S:1](=O)([CH3:2])=[O:3].[BrH:4] → CP(C)CCO[S:1](=O)[OH:3].[CH3:2][Br:4] (exchange): broken S1–C2, Br4–H5; formed C2–Br4, O3–H5; Ea = 66.7 kcal/mol; ΔE = +8.7 kcal/mol